Loss of acetylene, calculated (gas phase, no zero-point energy; products apart; closed-shell steps only; ±0.6 kcal/mol)

(barrier, reaction energy; kcal/mol)
C=C[N+](=O)[O-] | C#C.O=NO | 61 | 31
C=CSC#COC#CC | C#C.CC#COC=C=S | 52 | 20
C=COC(C)CCC=C=S | C#C.CC(O)CCC=C=S | 82 | 33
CP(C)/C=C/[N+](=O)[O-] | C#C.CP(C)ON=O | 101 | 26
O=[N+]([O-])/C=C\[SiH3] | C#C.O=NO[SiH3] | 52 | 15
C#CC(C)C(C)(C)C(C)(C)N | C#C.C=CC(C)(C)C(C)(C)N | 104 | 25
C=CCC#CPCS | C#C.C=C=CPCS | 74 | 42